[1,3] hydrogen shift, calculated barrier and reaction energy (electronic energies, gas phase; closed-shell steps only; ±0.6 kcal/mol)

(barrier, reaction energy; kcal/mol)
C[C@]1(P)C=C(N)C[C@@H]1F | C[C@]1(P)CC(=N)C[C@@H]1F | 72.2 | -0.8
COC([O-])(CC(C)=O)CC(F)F | COC(O)([CH-]C(F)F)CC(C)=O | 43.4 | 26.8
COC([O-])(CO)CSC | COC(O)([CH-]O)CSC | 59.0 | 46.8
NC1=CNC[C@H](N)[C@@H]1S | N[C@H]1C=[NH+]C[C@H](N)[C@@H]1[S-] | 45.2 | 31.3